Calculated relative energies of isomers, eV (gas phase, electronic energies; best shapes found; machine-learned potential)

C=C(C)C(=O)OCC(C)=O < C=CC1(OC)OC=C(C)O1 < C=C=C(OC)OCC(C)=O
0.00, 1.48 ± 0.02, 2.49 ± 0.02

CC1(C)NCC1=O < C=C(OC)C(C)=N < COC1=C(C)NC1 < [CH2-]C1=C(OC)C[NH2+]1
0.00, 0.28 ± 0.02, 1.29 ± 0.02, 3.57 ± 0.02

O=C=NCCC(=O)Cl < C=NC(=O)CC(=O)Cl < C=NC(=O)OC(=C)Cl
0.00, 0.73 ± 0.02, 1.50 ± 0.02

CCC1SCP(O)/C1=C\F < CCC(=C=CF)SCPO < CCC(/C=C\F)=[S+]/C[P-]O
0.00, 1.67 ± 0.03, 2.10 ± 0.09

CN1CP(N)C/C1=C\[SiH3] < CN(C)/C(=C/[SiH3])CP=N < C/C(=C\[SiH3])N(C)CP=N < C=C(C[SiH3])N(C)CP=N
0.00, 1.19 ± 0.03, 1.35 ± 0.03, 1.45 ± 0.03

N[SiH2]C[C@@H]1CNC[C@@H]1N < N=CCNCCC[SiH2]N < CNCC(C=N)C[SiH2]N
0.00, 0.50 ± 0.03, 0.55 ± 0.03

O=C1CC=NCC1 < OC1=CCN=CC1 < C/C=N\CC=C=O < OC1=CCN2CC12 < OC1=C[CH-][NH+]=CC1 < OC1=CCN[C]C1
0.00, 0.33 ± 0.02, 1.13 ± 0.02, 1.32 ± 0.02, 1.40 ± 0.02, 1.86 ± 0.02

CN[C@@H]1CC[C@H](C)N1 < C/N=C/CCC(C)N < CN/C=C/CC(C)N
0.00, 0.30 ± 0.02, 0.43 ± 0.02

O=C1CC[C]NC1 < C#CNCC(C)=O < C#CN/C=C(\C)O < C#CNCC(=C)O < C=C=[NH+]/C=C(/C)[O-] < C#CN1CC1(C)O < CC1(O)C=C=NC1
0.00, 0.09 ± 0.02, 0.62 ± 0.02, 0.64 ± 0.02, 0.74 ± 0.02, 1.04 ± 0.02, 1.69 ± 0.09

NB1NCCC(=S)O1 < CC1NB(N)C(=S)O1 < NB1NCCOC1=S < C=CNB(N)C(O)=S < C=CNB(N)C(=O)S < NB(C=S)NCC=O < C=NB(N)C(=S)OC
0.00, 1.14 ± 0.02, 1.41 ± 0.02, 1.42 ± 0.02, 1.54 ± 0.02, 2.06 ± 0.02, 2.46 ± 0.02